[1,2] hydrogen shift, calculated (gas phase, electronic energies; closed-shell steps only; ±2 kJ/mol)

barrier, reaction energy in kJ/mol
COC[CH+]c1ccccc1>>C/[O+]=C/Cc1ccccc1  48  -46
C[C@@]1([C@@H](S)SS)CCCO1>>CC1(C(S)[SH]=S)CCCO1  182  75
N=CC(Br)/C=N\S>>N=CC(Br)/C=[NH+]\[S-]  207  16
C#CC1=NCC(Cl)C1>>C#C[C-]1CC(Cl)C=[NH+]1  293  113
CNC1CCN=C1Cl>>CNC1CC=[NH+][C-]1Cl  324  165
CC(Br)N(C)C(N)N>>C[C-](Br)[NH+](C)C(N)N  357  224